Isomers by computed energy, kcal/mol (gas phase, no zero-point energy; best shapes found; ±0.6 kcal/mol)

| isomer | energy |
|---|---|
| CN/C(C)=N\OC=O | 0.0 |
| C/N=C(\C)NOC=O | 9.9 |
| CC1=NOCON1C | 48.7 |

---

| isomer | energy |
|---|---|
| CC(=O)[C@H]1[C@H](C)C=N[C@H]1C | 0.0 |
| C/C=C1\[C@H](C)C=N[C@]1(C)O | 10.0 |
| C/C=C(/C(C)=O)C(C)C=N | 14.2 |
| CC[C@]1(C(C)=O)N=C[C@H]1C | 23.1 |

---

| isomer | energy |
|---|---|
| C/C(=N/C(C)C)S[SiH](C)C | 0.0 |
| CC(C)N1C(C)(S)[Si]1(C)C | 22.1 |
| CC(C)=NC(C)(S)[SiH](C)C | 22.9 |

---

| isomer | energy |
|---|---|
| CN=C=C=C(C)C(N)=O | 0.0 |
| C=[N+]=C=C/C(C)=C(\N)[O-] | 7.0 |
| CN=C=C=C(C)C(=N)O | 13.9 |

---

| isomer | energy |
|---|---|
| C[C@H]1CCN[C@H]1O | 0.0 |
| CC1(O)CCNC1 | 2.4 |
| CNCCC(C)=O | 6.3 |
| C=NCC(C)(C)O | 12.2 |
| CC1(O)[CH-]C[NH2+]C1 | 67.5 |

---

| isomer | energy |
|---|---|
| ClCCc1ncco1 | 0.0 |
| CC(Cl)c1ncco1 | 0.2 |
| C/C=C1/N=CC(Cl)O1 | 15.1 |
| C/C=C1\N=CC(Cl)O1 | 15.7 |
| C/C(Cl)=C1\N=CCO1 | 17.6 |
| C/C(Cl)=C1\NC=CO1 | 26.0 |
| Cl[C@H]1C[C@]12N=CCO2 | 35.2 |
| CC(Cl)=C=N/C=C\O | 40.5 |
| CC(Cl)C#[N+]/C=C\[O-] | 47.2 |